[1,4] hydrogen shift: 6 computed examples (gas phase, no zero-point energy; closed-shell steps only; machine-learned potential, ±3 kJ/mol)

(barrier, reaction energy; kJ/mol)
C=CC1=C=C(O)C(=C)NC1 → C=CC1=C=C([O-])C(C)=[NH+]C1: 141, +42
CN1CCC(O)/C1=C(/O)F → C[NH+]1CCC(O)/C1=C(/[O-])F: 56, -5
CC1=NC(=O)[C@H]1[C@@H](N)[C@H](C)N → CC(=[NH2+])[C@H](N)[C@@H]1C([O-])=N[C@H]1C: 174, +131
COC(=O)C=[NH2+] → C[OH+]C(=O)C=N: 123, +121
CO/C=C\BO → C=[O+][CH-]CBO: 272, +222
N#Cc1ccc(C=[NH2+])cc1 → N#CC1=CCC(C=N)=C[CH+]1: 238, +205